Loss of propene: 11 computed examples (gas phase, electronic energies; products apart; closed-shell steps only; from a machine-learned potential)

barrier, reaction energy in kcal/mol
C=C(SCCC)C(S)CO → C=CC.CC(=S)C(S)CO: 46.7 ± 0.7, 20.3 ± 0.7
C=CCCN/C=C\O → C=CC.C=N/C=C\O: 48.5 ± 0.6, 14.2 ± 0.6
C=CC(C)CCC → C/C=C/C.C=CC: 58.3 ± 0.3, 21.7 ± 0.3
C=CC(C)CCC → C/C=C\C.C=CC: 60.4 ± 0.3, 22.7 ± 0.3
C=C(OC)N(CO)C(C)C → C=CC.CO/C(C)=N/CO: 60.6 ± 0.7, 9.4 ± 0.7
CC#CC(N)C(C)C → C=CC.CC=C=CN: 62.8 ± 0.6, 26.1 ± 0.6
C=CC(C)(C=N)OC(C)C → C=CC.C=CC(C)(O)C=N: 65.7 ± 0.7, 13.8 ± 0.7
CC(C)OC(C)(F)Br → C=CC.CC(O)(F)Br: 66.0 ± 0.6, 19.3 ± 0.6
CCCC/N=C/N → C=CC.C=NCN: 66.9 ± 0.5, 37.0 ± 0.5
CC(C)OCN → C=CC.NCO: 69.7 ± 0.4, 18.4 ± 0.4
C=CC[C@@H](S)[C@](C)(CC)SC → C=CC.CCC(C)(C=S)SC: 80.3 ± 0.8, 16.9 ± 0.8